Lowest calculated barriers found (gas phase, electronic energies; products apart; machine-learned potential)

**C[C@H](O)[C@](C)(S)N(O)S**

| product | barrier (kJ/mol) | reaction energy (kJ/mol) | kind |
|---|---|---|---|
| C[C@H](O)[C@]1(C)SN1S.O | 161 ± 3 | -34 ± 3 | loss of water |
| C[C@H](O)[C@](C)(S)N=S.O | 168 ± 3 | -38 ± 9 | loss of water |
| C=CC(C)(S)N(O)S.O | 325 ± 3 | 80 ± 3 | loss of water |